Loss of acetylene: 4 computed examples (gas phase, no zero-point energy; products apart; closed-shell steps only; ±2 kJ/mol)

barrier, reaction energy in kJ/mol
- C#CC(C)(N)CCl → C#C.C/C(N)=C/Cl: 305, +84
- C#CC(=S)/C=C\N → C#C.N=CC=C=S: 296, +167
- C=CC1(C)CCC=C1F → C#C.CC1=C(F)CCC1: 298, +152
- C=CC/C(C)=C/CNCC → C#C.C=C(C)CCNCC: 291, +152